Calculated reactions, lowest barriers found (gas phase, no zero-point energy; reactants and products apart; closed-shell steps only)

reactant: CCSC(O)=S.ON1C(=S)C1S
product: CCS[C@](O)(S)ON1C(=S)[C@@H]1S
barrier: 35 ± 1 kcal/mol
reaction energy: -1 ± 1 kcal/mol

reactant: CCSC(O)=S.ON1C(=S)C1S
product: CCSC(O)(S)SC1=C(S)N1O
barrier: 42 ± 1 kcal/mol
reaction energy: 14 ± 1 kcal/mol

reactant: C=C1CC(N)=N1.CN1N=CC2=C1C2F
product: CN1N=C(CC2=N[C@H](N)C2)C2=C1[C@H]2F
barrier: 69 ± 1 kcal/mol
reaction energy: -19 ± 1 kcal/mol

reactant: N#CC1=C(Br)[C@]2(Br)O[C@H]12
product: N#CC1=CC(=O)C1(Br)Br
barrier: 13 ± 1 kcal/mol
reaction energy: -43 ± 1 kcal/mol

reactant: N#CC1=C(Br)[C@]2(Br)O[C@H]12
product: N#C[C@]12O[C@H]1C(Br)=C2Br
barrier: 19 ± 1 kcal/mol
reaction energy: 2 ± 1 kcal/mol

reactant: N#CC1=C(Br)[C@]2(Br)O[C@H]12
product: N#Cc1coc(Br)c1Br
barrier: 32 ± 2 kcal/mol
reaction energy: -60 ± 1 kcal/mol

reactant: C=C1OCS[C@H](Br)[C@@]1(F)CC
product: C=C.CC1=C(F)C(Br)SCO1
barrier: 59 ± 1 kcal/mol
reaction energy: 25 ± 1 kcal/mol

reactant: C=C1OCS[C@H](Br)[C@@]1(F)CC
product: C=C1OCSC(Br)/C1=C\C.F
barrier: 64 ± 1 kcal/mol
reaction energy: 12 ± 1 kcal/mol

reactant: C=C1OCS[C@H](Br)[C@@]1(F)CC
product: C=C(OCBr)C(F)(C=S)CC
barrier: 68 ± 1 kcal/mol
reaction energy: 17 ± 1 kcal/mol

reactant: C=C1OCS[C@H](Br)[C@@]1(F)CC
product: C=C1OCS[C@@H](CC)[C@]1(F)Br
barrier: 68 ± 1 kcal/mol
reaction energy: 4 ± 1 kcal/mol

reactant: C=C1OCS[C@H](Br)[C@@]1(F)CC
product: C[C@H]1[C@]2(F)[C@@H](Br)SCO[C@]12C
barrier: 79 ± 2 kcal/mol
reaction energy: 16 ± 1 kcal/mol

reactant: C=C1OCS[C@H](Br)[C@@]1(F)CC
product: C#C[C@](F)(CC)[C@@H](Br)SCO
barrier: 87 ± 1 kcal/mol
reaction energy: 29 ± 1 kcal/mol

reactant: NC1C/C1=C\Cl
product: C#CCC=N.Cl
barrier: 40 ± 1 kcal/mol
reaction energy: 7 ± 1 kcal/mol

reactant: NC1C/C1=C\Cl
product: N=CC/C=C\Cl
barrier: 49 ± 1 kcal/mol
reaction energy: -23 ± 1 kcal/mol

reactant: NC1C/C1=C\Cl
product: [NH3+]C1C=C1[CH-]Cl
barrier: 62 ± 1 kcal/mol
reaction energy: 54 ± 1 kcal/mol

reactant: NC1C/C1=C\Cl
product: C#CC(N)CCl
barrier: 73 ± 2 kcal/mol
reaction energy: -5 ± 1 kcal/mol

reactant: C=C(NO)C(F)=C=O
product: O=C1CC(NO)=C1F
barrier: 16 ± 1 kcal/mol
reaction energy: -15 ± 1 kcal/mol

reactant: C=C(NO)C(F)=C=O
product: CC1=C(F)C(=O)[NH+]1[O-]
barrier: 35 ± 1 kcal/mol
reaction energy: 9 ± 1 kcal/mol

reactant: C=C(NO)C(F)=C=O
product: C=C1NOC(O)=C1F
barrier: 41 ± 1 kcal/mol
reaction energy: -15 ± 1 kcal/mol

reactant: C=C(NO)C(F)=C=O
product: C=C1NOC(=O)C1F
barrier: 43 ± 1 kcal/mol
reaction energy: -34 ± 1 kcal/mol

reactant: C=C(NO)C(F)=C=O
product: C=C1C(F)C(=O)[NH+]1[O-]
barrier: 48 ± 1 kcal/mol
reaction energy: 19 ± 1 kcal/mol

reactant: C=C(NO)C(F)=C=O
product: C/C(=N/O)C(F)=C=O
barrier: 50 ± 1 kcal/mol
reaction energy: -19 ± 1 kcal/mol